[1,2] shift of a group, calculated (gas phase, electronic energies; closed-shell steps only; from a machine-learned potential)

(reaction energy; kJ/mol)
CBC(=O)C1=CCOC1>>C[BH-](C#[O+])C1=CCOC1  -51 ± 3
O=C1BSCCC1=S>>[O+]#C[BH-]1SCCC1=S  -36 ± 2
COCC1C=COC1=[SH+]>>COCC1(S)C=CC=[O+]1  28 ± 3
CC1=NC(=O)N2NCC1N2>>CC1=NC(=O)[NH+]2CC1N[N-]2  138 ± 3
C=C/P(=C\[O-])=[NH+]/O>>C=CP(=N)(O)C=O  -229 ± 2
OC[C@](F)(Br)[C@@H](S)Br>>OCC(F)(Br)[CH-][SH+]Br  108 ± 2
NCC(N)(O)C#CCl>>NC/C(N)=C(\O)[C]Cl  42 ± 2
O=[N+]([O-])c1ccc(C[NH2+][B-](F)(F)F)cc1>>O=NOc1ccc(C[NH2+][B-](F)(F)F)cc1  2 ± 4
CNS[C@]1(C)CC[C@H]1C>>CN[S+]1CCC(C)[C-]1C  116 ± 3
C[Si](C)(Cl)CS>>[CH2-][SH+][Si](C)(C)Cl  219 ± 2
C/C=C(C)/C(CO)=C(/C)ON>>C/C=C(C)/C(CO)=C(/C)[NH2+][O-]  61 ± 3
CNC[C@H](Cl)[C@H](O)S>>CNCC(Cl)[CH-][SH+]O  191 ± 2